Isomers by computed energy, kcal/mol (gas phase, no zero-point energy; best shapes found; ±0.4 kcal/mol)

N=C1CN[SiH2]N1 < NC1=N[SiH2]NC1 < N#CCN[SiH2]N < CN[SiH2]N=C=N < N1[SiH2]N[C@H]2N[C@@H]12 < NC1=[NH+][SiH-]NC1 < [NH-]C1=CN[SiH2][NH2+]1
0.0, 0.2, 3.3, 8.2, 28.2, 32.8, 55.6

CCc1ccncn1 < C/C=C1/C=CN=CN1 < C1=CC2(CC2)N=CN1 < CCC1=C=CN=CN1
0.0, 17.4, 34.3, 58.2

c1cncnc1 < [C-]#[N+]/C=C\C=N < C1=CN=CNC=1 < C1=N[C@H]2[C@@H]3[C@H]2N13 < [C]1N=CCC=N1
0.0, 44.8, 59.1, 76.5, 77.2

CC1=NCC(CS)=C1O < CC1=C(O)/C(=C\S)CN1 < CC1=C(O)C2(CN1)CS2 < CC1=C(O)C(C=S)CN1 < C[C@@]12NC/C(=C/S)[C@@H]1O2
0.0, 9.7, 11.5, 16.8, 25.0